Easiest computed reactions found for N#CCC1CS1, by partner (gas phase, electronic energies; relative to the pair in contact; products in contact; ±0.5 kcal/mol)

barrier and reaction energy in kcal/mol
methoxide → CO.N#CC[C-]1CS1   1.3   -1.5
fluoride → F.N#C[CH-]C1CS1   3.7   3.3
cyanomethanide → CC#N.N#C/C=C/C[S-]   7.7   -30.4
chloride → N#CCC([S-])CCl   15.7   6.8
borohydride → B.CC([S-])CC#N   18.3   -4.3
methoxymethyl cation → C=O.C[N+]#CCC1CS1   47.5   -14.2